Computed reactions, easiest found (gas phase, electronic energies; reactants and products apart; closed-shell steps only)

From [SiH3]C1=C(OCBr)C1

| product | reaction energy (kcal/mol) | barrier (kcal/mol) |
|---|---|---|
| CC#C[SiH3].O=CBr | -23.1 ± 0.5 | 53.4 ± 0.5 |
| C=C=C([SiH3])OCBr | -10.9 ± 0.5 | 61.2 ± 2.1 |
| CC(=C=[SiH2])OCBr | -6.1 ± 0.5 | 65.8 ± 2.1 |

From NC1=C=CCCO1

| product | reaction energy (kcal/mol) | barrier (kcal/mol) |
|---|---|---|
| N=C1C=CCCO1 | -44.2 ± 0.5 | 24.5 ± 0.5 |
| C#CC(N)=O.C=C | -2.1 ± 0.5 | 31.6 ± 0.5 |
| C=CC#CN.C=O | 18.9 ± 0.5 | 43.1 ± 0.5 |
| NC#CCCC=O | -9.7 ± 0.5 | 56.5 ± 0.5 |
| NC(=O)C1=CCC1 | -38.9 ± 0.5 | 59.5 ± 2.1 |

From ClC1=CSCC1.FOCOOCl

| product | reaction energy (kcal/mol) | barrier (kcal/mol) |
|---|---|---|
| FOCOOC1(Cl)[CH-][S+](Cl)CC1 | -30.3 ± 0.9 | 21.1 ± 2.2 |

From C/N=C(\C)PC(S)C#N

| product | reaction energy (kcal/mol) | barrier (kcal/mol) |
|---|---|---|
| CC1=[N+](C)C(=N)C([S-])P1 | 12.1 ± 0.7 | 32.4 ± 0.7 |
| CN/C(C)=P/C(S)C#N | -3.1 ± 0.6 | 38.9 ± 0.7 |
| C=C1PC(S)C(=N)N1C | -12.4 ± 0.6 | 65.7 ± 0.6 |
| C[C@H]1P[C@@H](C#N)SN1C | 0.3 ± 0.7 | 66.5 ± 0.6 |
| C/N=C(\C)P1C(=N)C1S | 24.8 ± 0.6 | 72.1 ± 0.6 |

From CC(CS)C1CCC1

| product | reaction energy (kcal/mol) | barrier (kcal/mol) |
|---|---|---|
| CCC[C@H]1SC[C@@H]1C | -8.7 ± 0.6 | 69.9 ± 0.6 |
| C=C.C=CC(C)CS | 22.5 ± 0.6 | 74.1 ± 2.1 |
| C=S.CCC1CCC1 | 28.3 ± 0.6 | 82.2 ± 0.6 |
| CCC/C=C(/C)CS | -5.7 ± 0.6 | 96.6 ± 0.6 |

From C[C@H]1[SiH2]N[C@@](C)(N)[C@@]1(C)F

| product | reaction energy (kcal/mol) | barrier (kcal/mol) |
|---|---|---|
| CC1=N[SiH2][C@H](C)[C@]1(C)F.N | 15.9 ± 0.7 | 50.9 ± 0.7 |
| CC(=N)[C@@](C)(F)[C@@H](C)[SiH2]N | 6.3 ± 0.7 | 61.8 ± 0.7 |
| C.C[C@H]1[SiH2]N=C(N)[C@@]1(C)F | 6.8 ± 0.7 | 88.5 ± 0.7 |

From C=C1CC(=C)OC(=O)O1

| product | reaction energy (kcal/mol) | barrier (kcal/mol) |
|---|---|---|
| C=C1CC(=O)CC(=O)O1 | -11.7 ± 0.4 | 64.1 ± 0.4 |
| C#CCC(=C)OC(=O)O | 20.1 ± 0.4 | 78.1 ± 0.4 |
| C=C=CC(=C)OC(=O)O | 16.8 ± 0.4 | 83.2 ± 0.4 |

From C=C1OC2=CC1S2

| product | reaction energy (kcal/mol) | barrier (kcal/mol) |
|---|---|---|
| C=C1[C@H]2C(=O)S[C@@H]12 | -86.2 ± 2.1 | 22.8 ± 2.1 |

From CO/C(=C/CN)C(=O)F

| product | reaction energy (kcal/mol) | barrier (kcal/mol) |
|---|---|---|
| COC(/C=C/N)=C(/O)F | 17.5 ± 0.7 | 46.3 ± 0.7 |
| CO/C(=[C-]/C[NH3+])C(=O)F | 53.8 ± 0.6 | 62.4 ± 0.6 |
| CO.NCC#CC(=O)F | 32.0 ± 0.6 | 76.0 ± 0.7 |
| C=O.NCC=C=C(O)F | 51.0 ± 0.6 | 83.6 ± 0.7 |
| NC/C=C1/OCC1(O)F | 11.0 ± 0.6 | 94.4 ± 0.6 |

From C[C@H]1CC(N(C)N)=C[C@H]1N

| product | reaction energy (kcal/mol) | barrier (kcal/mol) |
|---|---|---|
| C=NC1=C[C@@H](N)[C@@H](C)C1.N | -7.1 ± 0.7 | 69.6 ± 2.1 |

From C/C=C1/NC(PC)O1

| product | reaction energy (kcal/mol) | barrier (kcal/mol) |
|---|---|---|
| C/C=C([O-])/[NH+]=C\PC | -1.7 ± 0.6 | 29.8 ± 0.6 |
| C/C=C([O-])/[NH+]=C/PC | -0.1 ± 0.6 | 32.1 ± 0.6 |
| CC=C=N.CPC=O | 10.7 ± 0.6 | 46.8 ± 0.6 |
| C/C=C(/N)O/C=P/C | -6.2 ± 0.6 | 52.7 ± 0.6 |

From C=C(B(C)OC)C(C)C

| product | reaction energy (kcal/mol) | barrier (kcal/mol) |
|---|---|---|
| C=CB(C)OC.C=CC | 25.2 ± 0.6 | 82.8 ± 2.1 |